Isomers by computed energy, kcal/mol (gas phase, electronic energies; best shapes found; machine-learned potential, ±0.7 kcal/mol)

isomer,energy
N#CCC(=O)/C=C/C(O)=S,0.0
N#CCC(=O)/C=C\C(O)=S,3.8
N=C=CC(=O)/C=C/C(=O)S,19.0
N#CCC(=O)C=C=C(O)S,26.6